[R]CC(=O)O with hydroxylamine: computed barriers against R (gas phase, no zero-point energy; reactants and products apart; closed-shell steps only; lowest routes found; from a machine-learned potential, ±0.6 kcal/mol)

R = oxiranyl: NO.O=C(O)CC1CO1 → O.O=C(CC1CO1)NO

R,barrier / kcal/mol,reaction energy / kcal/mol
oxiranyl,33,-3
fluoro,35,-4
dimethylphosphino,36,-2
cyclobutyl,38,-2
aminomethyl,38,-3
chloro,39,-4
difluoromethyl,40,-2
methylthio,44,-3